Isomers by computed energy, kJ/mol (electronic energies, gas phase; best shapes found)

isomer,energy
C=CC(O)(C=C)/N=C(/C)[O-],0
C=CC([O-])(C=C)NC(C)=O,33 ± 3
C=[C-]C(O)(C=C)NC(C)=O,163 ± 3

isomer,energy
CCC(C)N/C=P\CO,0
CCC(C)/N=C/PCO,2 ± 3
CCC(C)N/C=P/CO,17 ± 3

isomer,energy
C=C1[C@H](C)C[C@H](P)CC1(N)N,0
C=C(C(C)C)C(N)(N)CC=P,92 ± 3
C=C(C(C)CC=P)C(C)(N)N,96 ± 3

isomer,energy
CC([O-])C#N,0
CO[CH-]C#N,128 ± 1
[CH2-]OCC#N,227 ± 1